Substituent effects on [R]CC(N)C=O, computed (gas phase, electronic energies; products apart; closed-shell steps only; lowest routes found; from a machine-learned potential, ±0.6 kcal/mol)

R = isopropenyl: C=C(C)CC(N)C=O → C=C(C)C.N=CC=O

R,barrier / kcal/mol,reaction energy / kcal/mol
isopropenyl,45.4,18.9
methoxycarbonyl,107.3,20.9
oxiranyl,108.2,20.1
acetoxy,108.3,22.2
trifluoromethyl,109.2,17.7